Calculated reactions, lowest barriers found (electronic energies, gas phase; reactants and products apart; closed-shell steps only)

# CCCOC(C)(O)SC
* CCCOC(C)=O.CS, barrier 36.0 ± 0.6 kcal/mol, reaction energy -3.8 ± 0.6 kcal/mol  (loss of methanethiol)
* CCCO.CSC(C)=O, barrier 41.5 ± 0.6 kcal/mol, reaction energy 2.0 ± 0.6 kcal/mol
* C=C(O)OCCC.CS, barrier 52.4 ± 0.6 kcal/mol, reaction energy 22.0 ± 0.6 kcal/mol  (loss of methanethiol)
* C=CC.CSC(C)(O)O, barrier 69.2 ± 0.6 kcal/mol, reaction energy 15.6 ± 0.6 kcal/mol  (loss of propene)
* CC(O)=S.CCCOC, barrier 80.6 ± 0.6 kcal/mol, reaction energy 14.9 ± 0.6 kcal/mol
* C.CCCOC(=O)SC, barrier 83.4 ± 0.6 kcal/mol, reaction energy -8.1 ± 0.6 kcal/mol  (loss of methane)
# C=C(C)C(O)(F)C(=C)N
* C=C(C)C(=O)C(=C)N.F, barrier 41.9 ± 0.6 kcal/mol, reaction energy 4.7 ± 0.6 kcal/mol  (loss of hydrogen fluoride)
* C=C(C)C(O)(F)C(C)=N, barrier 67.5 ± 0.6 kcal/mol, reaction energy -4.0 ± 0.6 kcal/mol  ([1,3] hydrogen shift)
* C#CC.C/C(N)=C(\O)F, barrier 77.0 ± 0.6 kcal/mol, reaction energy 43.5 ± 0.6 kcal/mol
* C#CN.CC(C)=C(O)F, barrier 78.0 ± 0.6 kcal/mol, reaction energy 47.0 ± 0.6 kcal/mol
# CC(O)C(=N)C(O)O
* CC(O)C(=N)C=O.O, barrier 47.2 ± 0.6 kcal/mol, reaction energy 11.5 ± 0.6 kcal/mol  (loss of water)
* C[C@H](O)[C@]1(N)O[C@H]1O, barrier 68.8 ± 0.6 kcal/mol, reaction energy 11.8 ± 0.6 kcal/mol
* C=CC(=N)C(O)O.O, barrier 70.7 ± 0.6 kcal/mol, reaction energy 14.3 ± 0.6 kcal/mol  (loss of water)
* C/C(O)=C(\N)C(O)O, barrier 72.3 ± 0.6 kcal/mol, reaction energy 1.8 ± 0.6 kcal/mol  ([1,3] hydrogen shift)
* CC=O.N=CC(O)O, barrier 98.1 ± 0.6 kcal/mol, reaction energy 20.7 ± 0.6 kcal/mol  (loss of acetaldehyde)
# CC1=NC1(C)O.SP1COC1
* COCP(S)OC1(C)N=C1C, barrier 56.9 ± 0.8 kcal/mol, reaction energy -31.3 ± 0.8 kcal/mol
# C/C(N)=C(/N)O.C=NCN1[S+]2[CH-]C12F
* C=NCN1SC[C@]1(F)[C@@](C)(N)C(N)=O, barrier 18.8 ± 1.0 kcal/mol, reaction energy -54.2 ± 1.0 kcal/mol
# OC(O)C1CCNSC1
* O.O=CC1CCNSC1, barrier 52.8 ± 0.6 kcal/mol, reaction energy 14.1 ± 0.6 kcal/mol  (loss of water)
* OC(O)C1CC[NH+]([S-])C1, barrier 63.4 ± 2.1 kcal/mol, reaction energy 15.0 ± 0.6 kcal/mol  ([1,2] shift of a group)
* N=CCC(CS)C(O)O, barrier 69.4 ± 2.1 kcal/mol, reaction energy 1.6 ± 0.6 kcal/mol
* O.O/C=C1/CCNSC1, barrier 76.5 ± 0.6 kcal/mol, reaction energy 18.4 ± 0.6 kcal/mol  (loss of water)
* C=CC(CSN)C(O)O, barrier 80.4 ± 0.6 kcal/mol, reaction energy 14.5 ± 0.6 kcal/mol
* C1CCSNC1.O=CO, barrier 87.2 ± 0.6 kcal/mol, reaction energy 2.5 ± 0.6 kcal/mol  (loss of formic acid)
* OC(O)CC1CCNS1, barrier 102.1 ± 0.7 kcal/mol, reaction energy 3.7 ± 0.6 kcal/mol